Loss of ethylene, calculated (electronic energies, gas phase; products apart; closed-shell steps only)

reaction energy, barrier in kcal/mol
- BC(C#CCl)(CC)CC → BC(=C=CCl)CC.C=C: +15.0 ± 0.6, 47.2 ± 0.6
- CCC(Cl)(C=S)OC=S → C=C.S=CO/C(Cl)=C\S: +29.9 ± 0.6, 53.7 ± 0.6
- CCC(=C=S)SC(C)=O → C=C.CC(=O)SC#CS: +43.3 ± 0.6, 58.1 ± 0.6
- C=CS/C=C(\C)C1OCO1 → C=C.C=C(C=S)C1OCO1: +23.8 ± 0.7, 59.9 ± 0.7
- CCC(C)=C=CC(=O)O → C=C.CC#CCC(=O)O: +30.1 ± 0.4, 60.4 ± 0.4
- CCC1(S)C=CC1(C)C → C=C.CC1(C)CC=C1S: +22.1 ± 0.6, 61.4 ± 0.6
- CCOC(O)(F)COC → C=C.COCC(O)(O)F: +17.3 ± 0.6, 68.5 ± 0.6
- CCNCC(C)=S → C=C.CC(=S)CN: +22.4 ± 0.5, 73.3 ± 0.5
- CCOC(O)(CC)CN → C=C.CCC(O)(O)CN: +16.3 ± 0.6, 76.4 ± 0.6
- C=CC(C)(C)C(O)CC=N → C=C.C=C(C)C(O)CC=N: +29.7 ± 0.7, 82.2 ± 2.1